Isomers, calculated energies in kcal/mol (electronic energies, gas phase; best shapes found; from a machine-learned potential, ±0.6 kcal/mol)

isomer,energy
CC1(O)C=C(F)C1,0.0
CC1=C[C@H](F)[C@H]1O,0.4
C=C1C[C@H](F)[C@H]1O,0.9
C[C@]12C[C@H](F)[C@H]1O2,11.8
CC1=[O+][CH-]C(F)C1,28.8

---

isomer,energy
O=S1(=O)CCC=C1F,0.0
C=C/C=C(/F)S(=O)O,17.6
O=S1(O)=CCC=C1F,43.3
O=S1(O)=C(F)C=CC1,50.1

---

isomer,energy
CN(C)C(=O)CP(C)C,0.0
C/N=C(\CP(C)C)OC,17.5
CN(C)/C(O)=C/P(C)C,23.2
C[NH+](C)/C([O-])=C\P(C)C,28.4
C[NH+](C)/C([O-])=C/P(C)C,33.7
C=C([O-])[N+](C)(C)P(C)C,39.8

---

isomer,energy
N=c1cc(ON)c(O)n[nH]1,0.0
NOC1=C=C(N)NN=C1O,27.4
NOC1=C=C(N)NNC1=O,38.6
NOC1=C=C([NH3+])[N-]N=C1O,49.3

---

isomer,energy
CC[Si](C)(C)N(C)C(C)=O,0.0
CN1C[Si](C)(C)OC1(C)C,5.7
CC(=O)N(C)C[Si](C)(C)C,18.5
C/N=C(\C)OC[Si](C)(C)C,37.0
C=C(O)N(C)C[Si](C)(C)C,43.8

---

isomer,energy
C/N=C(/SC)C(=O)PC,0.0
C/N=C(/SC)C1OP1C,1.3
C=N/C(SC)=C(\O)PC,3.8
C/N=C(SC)\C(O)=P\C,5.2
C/N=C(SC)\C(O)=P/C,5.9
C=NC(C=O)(PC)SC,6.7

---

isomer,energy
COC(=O)CN(C)C(=O)CC1CCC1,0.0
COC(=O)CN(C)/C(O)=C/C1CCC1,24.5
COC1(O)CN(C)/C(=C/C2CCC2)O1,29.7
COC(=O)C[NH+](C)/C([O-])=C/C1CCC1,38.7

---

isomer,energy
FC1CC=NC1(Cl)Cl,0.0
N=CCC(F)=C(Cl)Cl,18.2
CC1(F)C=NC1(Cl)Cl,21.4
FC1=C(Cl)NC1CCl,31.4
F[C@]12C[C@H]1NC2(Cl)Cl,38.3
NC(Cl)(Cl)C1(F)C=C1,40.9

---

isomer,energy
Cc1ccc(N(C)CCO)o1,0.0
CC#CCC(=O)N(C)CCO,13.3
CC#CCC1(O)OCCN1C,18.6
CC1=C=CC(N(C)CCO)O1,67.0

---

isomer,energy
CC(=O)N(C#N)C(=O)F,0.0
CC(F)(N=C=O)OC#N,14.2
C/C(=N\C(=O)F)OC#N,18.3
C=C(/N=C(\O)F)OC#N,37.7